Calculated reactions, lowest barriers found (gas phase, electronic energies; products apart; closed-shell steps only; machine-learned potential, ±0.8 kcal/mol)

CCCC(F)(CNN)ONC
* CCC/C(=C/NN)ONC.F, reaction energy 18.6 kcal/mol, Ea = 46.9 kcal/mol
* CCC/C(=C\NN)ONC.F, reaction energy 20.0 kcal/mol, Ea = 54.2 kcal/mol
* C=N.CCCC(O)(F)CNN, reaction energy -19.4 kcal/mol, Ea = 68.8 kcal/mol
* CC/C=C(\F)CNN.CNO, reaction energy 26.0 kcal/mol, Ea = 70.5 kcal/mol
* CCCC(F)(C=N)ONC.N, reaction energy -10.6 kcal/mol, Ea = 72.7 kcal/mol